Calculated reactions (gas phase, electronic energies; closed-shell steps only)

reaction, barrier (kcal/mol)
O=NC#CC1=CN1 >> N=CC#CC#[N+][O-]  4.9 ± 2.1
O=NC#CC1=CN1 >> O=NC=C=C1C=N1  55.6 ± 2.1
CCNN1BC1CC >> CC/C=N/BNCC  58.3 ± 2.1
CCNN1BC1CC >> CCC1=NB1.CCN  59.2 ± 0.6
CSC1(Cl)NC1=S >> CSC1(Cl)SC1=N  19.9 ± 0.5
CSC1(Cl)NC1=S >> CS/C(Cl)=[NH+]\[C-]=S  30.8 ± 2.1
CSC1(Cl)NC1=S >> CSC(=N)C(=S)Cl  34.9 ± 0.7
CSC1(Cl)NC1=S >> CSC1=NC1=S.Cl  35.1 ± 0.5
CSC1(Cl)NC1=S >> CSC(=S)C(=N)Cl  38.2 ± 0.5
CSC1(Cl)NC1=S >> C[SH+]C1(Cl)N=C1[S-]  46.6 ± 0.5
CSC1(Cl)NC1=S >> CSC1(Cl)N=C1S  56.0 ± 0.5